Calculated reactions, lowest barriers found (electronic energies, gas phase; reactants and products apart; closed-shell steps only; from a machine-learned potential)

C1=CNC1.NCOCCO
* NCOCCOC1CCN1, activation energy 34 ± 1 kcal/mol   ΔE = -24 ± 1 kcal/mol  (addition)
* NCOCCOC1CNC1, activation energy 58 ± 1 kcal/mol   ΔE = -17 ± 1 kcal/mol  (addition)
* OCCOCNC1CNC1, activation energy 60 ± 1 kcal/mol   ΔE = -18 ± 1 kcal/mol  (addition)


C/C=C(\C=N)ONC
* C=N.CCC(=O)C=N, activation energy 30 ± 1 kcal/mol   ΔE = -28 ± 1 kcal/mol
* C=C/C(=C\N)ONC, activation energy 35 ± 1 kcal/mol   ΔE = +5 ± 1 kcal/mol  ([1,5] hydrogen shift)
* CNC(C)C(=O)C=N, activation energy 39 ± 2 kcal/mol   ΔE = -43 ± 1 kcal/mol  ([1,3] shift of a group)


CC(C)C(C#N)CC(F)(F)F
* C=CC.N=C=CCC(F)(F)F, activation energy 71 ± 1 kcal/mol   ΔE = +51 ± 1 kcal/mol  (loss of propene)
* CC(C)C(C#N)C=C(F)F.F, activation energy 75 ± 1 kcal/mol   ΔE = +31 ± 1 kcal/mol  (loss of hydrogen fluoride)
* CC(C)C(=C=N)CC(F)(F)F, activation energy 93 ± 1 kcal/mol   ΔE = +26 ± 1 kcal/mol
* C[C@@H]1CN[C][C@H]1CC(F)(F)F, activation energy 94 ± 1 kcal/mol   ΔE = +38 ± 1 kcal/mol
* [C-]#[N+]C(C)(C)CCC(F)(F)F, activation energy 95 ± 1 kcal/mol   ΔE = +17 ± 1 kcal/mol
* C#N.CC(C)=CCC(F)(F)F, activation energy 99 ± 1 kcal/mol   ΔE = +26 ± 1 kcal/mol  (loss of hydrogen cyanide)
* C[C@@H]1CC(=N)[C@H]1CC(F)(F)F, activation energy 104 ± 1 kcal/mol   ΔE = +18 ± 1 kcal/mol


CCCP(CN)CC=S
* CCCP1C[NH2+]C([S-])C1, activation energy 15 ± 1 kcal/mol   ΔE = +7 ± 1 kcal/mol  (ring closure (ring of 5))
* C=CS.CCC/P=C/N, activation energy 38 ± 1 kcal/mol   ΔE = +24 ± 1 kcal/mol
* C=CS.CC/C=P\CN, activation energy 43 ± 1 kcal/mol   ΔE = +33 ± 1 kcal/mol
* CCCP(/C=C\S)CN, activation energy 58 ± 1 kcal/mol   ΔE = +1 ± 1 kcal/mol  ([1,3] hydrogen shift)
* CCCP1CCSNC1, activation energy 61 ± 1 kcal/mol   ΔE = -3 ± 1 kcal/mol


N#CCCC1CC1
* C/C=C/CCC#N, activation energy 71 ± 2 kcal/mol   ΔE = -7 ± 1 kcal/mol
* C=CCCCC#N, activation energy 72 ± 2 kcal/mol   ΔE = -6 ± 1 kcal/mol
* C=C1CC1.C=C=N, activation energy 82 ± 1 kcal/mol   ΔE = +62 ± 1 kcal/mol
* C=C=NCCC=C, activation energy 83 ± 2 kcal/mol   ΔE = +26 ± 1 kcal/mol
* N=C=CCC1CC1, activation energy 94 ± 1 kcal/mol   ΔE = +28 ± 1 kcal/mol
* [C]1CCC2(CC2)N1, activation energy 97 ± 1 kcal/mol   ΔE = +40 ± 1 kcal/mol
* N=C1CC[C@@H]2C[C@H]12, activation energy 97 ± 1 kcal/mol   ΔE = -1 ± 1 kcal/mol
* [C-]#[N+]C(C)C1CC1, activation energy 110 ± 1 kcal/mol   ΔE = +21 ± 1 kcal/mol
* N=C1CC1C1CC1, activation energy 116 ± 1 kcal/mol   ΔE = +39 ± 1 kcal/mol


C=C(C)CCC#N
* C=C=NCC(=C)C, activation energy 54 ± 1 kcal/mol   ΔE = +32 ± 1 kcal/mol  ([3,3] sigmatropic shift)
* CC1(C)CC1C#N, activation energy 77 ± 2 kcal/mol   ΔE = +4 ± 1 kcal/mol
* C=C1CCC(=N)C1, activation energy 79 ± 1 kcal/mol   ΔE = +3 ± 1 kcal/mol
* C#N.C=CC(=C)C, activation energy 88 ± 2 kcal/mol   ΔE = +27 ± 1 kcal/mol  (loss of hydrogen cyanide)
* C=C(C)CC=C=N, activation energy 93 ± 1 kcal/mol   ΔE = +27 ± 1 kcal/mol
* C=C(C)C1CC1=N, activation energy 112 ± 1 kcal/mol   ΔE = +38 ± 1 kcal/mol


CO[N+](=O)[O-].FB(F)F
* COB(F)F.O=[N+]([O-])F, activation energy 29 ± 1 kcal/mol   ΔE = +29 ± 1 kcal/mol
* CON=O.FOB(F)F, activation energy 82 ± 1 kcal/mol   ΔE = +80 ± 1 kcal/mol


C=C(S)CC.Cc1noc(=O)c(=O)s1
* CCC(=S)CC1(O)SC(C)=NOC1=O, activation energy 18 ± 1 kcal/mol   ΔE = -23 ± 1 kcal/mol  (addition)
* C=C(CC)SC1(O)ON=C(C)SC1=O, activation energy 32 ± 1 kcal/mol   ΔE = -11 ± 1 kcal/mol  (addition)
* CCC1(S)C/N=C(/C)SC(=O)C(=O)O1, activation energy 49 ± 2 kcal/mol   ΔE = -48 ± 1 kcal/mol